Computed reactions and their energies (electronic energies, gas phase; reactants and products apart; machine-learned potential, ±0.6 kcal/mol)

C[C@@H]1C2=C[C@H]21.NNC(P)Br

| product | reaction energy (kcal/mol) |
|---|---|
| C[C@H]1C=C[C@H]1P[C@H](Br)NN | -72.9 |
| C[C@H]1[C@@H]2[C@@H](NN[C@H](P)Br)[C@H]12 | -41.5 |

CC1(N)CCSC1=C=O

| product | reaction energy (kcal/mol) |
|---|---|
| CC(=N)CCSC#CO | +39.1 |
| CC(=N)CCSC=C=O | +9.1 |
| C=C(N)CCSC#CO | +44.4 |
| C[C@@]12CCS[C@@H]1C(=O)N2 | -20.7 |
| C=CC(C)(N)C(=S)C=O | +16.7 |

C=C1N=C(O)CC1=O

| product | reaction energy (kcal/mol) |
|---|---|
| C=C1NC(=O)CC1=O | -10.9 |
| C=C(O)/N=C1/CC1=O | +68.6 |
| CC1=NC(O)=CC1=O | +6.1 |
| C=C(N=C=O)C(C)=O | -1.7 |

C/C=C(/CF)C(=S)OCCF

| product | reaction energy (kcal/mol) |
|---|---|
| C=C/C(CF)=C(\S)OCCF | +14.9 |
| C/C=C(/CF)C(=O)S.C=CF | +13.8 |
| C=CC(=C=S)CF.OCCF | +31.6 |
| C=COC(=S)/C(=C\C)CF.F | +12.9 |
| C=CC(=C)C(=S)OCCF.F | +12.8 |
| C[C@@H](CCF)[C@]1(CF)SC1=O | -4.4 |